[1,3] hydrogen shift, calculated (gas phase, no zero-point energy; closed-shell steps only; ±0.5 kcal/mol)

reaction energy, barrier in kcal/mol
C=C(C)C(NC)C(C)=O | C=C(C)C(NC)C(=C)O | 14 | 71
N=C(N)C(N)C=S | N=C(N)/C(N)=C\S | -6 | 53
CON[C@H]1CC(=O)[C@H](O)C1 | CON[C@H]1C=C(O)[C@H](O)C1 | 10 | 78
CO[C@H]1[C@H](O)CO[C@@]1(N)F | CO[C-]1[C@H](O)CO[C@@]1([NH3+])F | 66 | 72
CC(=O)C(S)CN | C/C(O)=C(\S)CN | 11 | 68
CS(=O)CON=O | [CH2-][S+](O)CON=O | 28 | 51
CC[CH+]P(C)C | [CH2+]P(C)CCC | 4 | 78
CC(C(F)=S)C(O)O | C/C(=C(\F)S)C(O)O | 9 | 65
CS(=O)CON=O | C[S+](O)[CH-]ON=O | 27 | 48
C=C(C)NCF | C=C([CH2-])[NH2+]CF | 67 | 82